[1,2] hydrogen shift: 10 computed examples (electronic energies, gas phase; closed-shell steps only; from a machine-learned potential)

(barrier, reaction energy; kcal/mol)
- NC(N)=CC#CO → NC(=[NH2+])C=C=C[O-]: 54.3 ± 0.5, 4.0 ± 0.5
- CC1=CCN(O)C1=O → CC1=C([O-])[N+](O)=CC1: 46.9 ± 0.6, 22.9 ± 0.6
- O=CC1=NCCC1 → [O-]/C=C1\CCC=[NH+]1: 67.6 ± 0.5, 24.6 ± 0.5
- CC[C@H]1N(N)[C@]1(Cl)Br → CC[C-]1[NH+](N)C1(Cl)Br: 67.7 ± 0.6, 42.5 ± 0.6
- C1=NOCCCC1 → [C]1CCCCON1: 71.9 ± 0.5, 31.0 ± 0.5
- C/C(=C\O)C(C)C#CCCl → C[C@H]([C]O)[C@H](C)C#CCCl: 62.5 ± 0.7, 44.5 ± 0.7
- NCc1c[nH][siH]c1 → NCC1=C[NH2+][Si-]=C1: 37.6 ± 0.5, 19.6 ± 0.5
- S=C(N=C(Cl)Cl)C1=NNC1 → [S-]/C(N=C(Cl)Cl)=C1\CN=[NH+]1: 61.5 ± 0.7, 13.9 ± 0.7
- S=C1[C@@H](Br)C[C@H]1S → [S-][C@@H]1C(=[SH+])C[C@@H]1Br: 47.6 ± 0.5, 45.8 ± 2.1
- S=C(N=C(Cl)Cl)C1=NNC1 → S=C(N=C(Cl)Cl)C1[CH-][NH+]=N1: 50.8 ± 0.7, 29.6 ± 0.7